Computed reactions, easiest found (gas phase, electronic energies; products apart)

**C=C/C(C#COC#N)=C(\C)S**
1. C=CC(=C=COC#N)C(C)=S; energy change -14 ± 1 kcal/mol, barrier 25 ± 1 kcal/mol  ([1,5] hydrogen shift)
2. CC(=S)C1=CCC(OC#N)=C1; energy change -53 ± 1 kcal/mol, barrier 34 ± 2 kcal/mol
3. C=C(S)/C(C#COC#N)=C\C; energy change +5 ± 1 kcal/mol, barrier 41 ± 1 kcal/mol  ([1,5] hydrogen shift)
4. C#C.CC(S)=C=C=COC#N; energy change +35 ± 1 kcal/mol, barrier 69 ± 1 kcal/mol  (loss of acetylene)